Easiest reactions found, calculated (gas phase, electronic energies; products apart; closed-shell steps only; from a machine-learned potential)

reaction, barrier, reaction energy (kcal/mol)
CCC(C)(C=O)SNC>>C=N.CCC(C)(S)C=O,69.7 ± 2.1,12.4 ± 0.6
CCC(C)(C=O)SNC>>CCC(C)(C[O-])/[S+]=N/C,70.6 ± 2.1,65.1 ± 2.1
CCC(C)(C=O)SNC>>CCC(C)(C=O)SCN,96.7 ± 2.1,-7.4 ± 0.6
CC1(O)C=C(F)C1(F)F>>C/C(O)=C\C(F)=C(F)F,38.6 ± 0.6,1.4 ± 0.6
CC1(O)C=C(F)C1(F)F>>C/C(O)=C/C(F)=C(F)F,47.6 ± 0.6,0.5 ± 0.6
CC1(O)C=C(F)C1(F)F>>C=C(F)C(F)(F)C(C)=O,69.5 ± 0.6,-11.6 ± 0.6
CC1(O)C=C(F)C1(F)F>>C=C1C=C(F)C1(F)F.O,75.6 ± 0.6,19.4 ± 0.6
CC1(O)C=C(F)C1(F)F>>C[C@]12O[C@H]1[C@H](F)C2(F)F,82.8 ± 0.7,13.7 ± 0.6
CC1(OCN)CCNC1>>C=N.CC1(O)CCNC1,57.5 ± 0.6,15.3 ± 0.6
CC1(OCN)CCNC1>>CC1(OCN)[CH-]C[NH2+]C1,73.8 ± 0.7,67.6 ± 0.6
CC1(OCN)CCNC1>>C=NCC[C-](C)[OH+]CN,98.0 ± 0.6,91.2 ± 0.6
CC1(P)C/C1=C(/N)F>>CC(=P)C/C=C(\N)F,43.5 ± 0.6,-18.8 ± 0.6
CC1(P)C/C1=C(/N)F>>C[C@]12C[C@]1([C@H](N)F)P2,53.6 ± 2.1,-7.8 ± 0.6
CC1(P)C/C1=C(/N)F>>CC1=C(C(=N)F)C1.P,62.4 ± 0.6,27.6 ± 0.6
CC1(P)C/C1=C(/N)F>>C[C@]1(P)C[C@@H]1C(=N)F,67.2 ± 0.6,-20.2 ± 0.6
CC1(P)C/C1=C(/N)F>>C.N=C(F)C1=C(P)C1,83.0 ± 0.6,23.2 ± 0.6